Easiest computed reactions found for C#Cc1ccc(N)cc1, by partner (gas phase, no zero-point energy; relative to separate molecules; closed-shell steps only; ±0.8 kcal/mol)

cyclopentadiene: C#C[C@@]12C=CC(N)=C[C@@H]1[C@@H]1C=C[C@H]2C1, barrier 35 kcal/mol, ΔE 8 kcal/mol
nitric acid: C#CC1=CC=C(N)[C@@H]2ON(O)O[C@H]12, barrier 43 kcal/mol, ΔE 21 kcal/mol
methyl azide: C#CC1=CC=C(N)[C@@H]2[C@H]1N=NN2C, barrier 32 kcal/mol, ΔE 4 kcal/mol
hydrogen fluoride: C=C(F)c1ccc(N)cc1, barrier 47 kcal/mol, ΔE -26 kcal/mol
methylborane: CB/C=C/c1ccc(N)cc1, barrier -1 kcal/mol, ΔE -53 kcal/mol
hydroxyborane: NC1=CCC(=C=CBO)C=C1, barrier 44 kcal/mol, ΔE -7 kcal/mol